[R]C=C=O with hydrogen cyanide (addition): calculated barriers for 14 substituents R (gas phase, no zero-point energy; relative to separate molecules; lowest routes found; from a machine-learned potential)

R = trimethylsilyl: C#N.C[Si](C)(C)C=C=O → C[Si](C)(C)C#COC=N

barrier, kcal/mol
C#N.C[Si](C)(C)C=C=O → C[Si](C)(C)C#COC=N: 42.5 ± 0.6
C#N.NC=C=O → N=COC#CN: 43.6 ± 0.5
C#N.CSC=C=O → CSC#COC=N: 44.1 ± 0.5
C#N.O=C=CS → N=COC#CS: 44.5 ± 0.5
C#N.CC(C)(C)C=C=O → CC(C)(C)C#COC=N: 44.7 ± 0.6
C#N.O=C=Cc1ccncc1 → N=COC#Cc1ccncc1: 45.1 ± 0.8
C#N.C=CC=C=O → C=CC#COC=N: 45.2 ± 0.5
C#N.O=C=COC(F)(F)F → N=COC#COC(F)(F)F: 45.3 ± 0.7
C#N.N#CCC=C=O → N#CCC#COC=N: 45.4 ± 0.6
C#N.O=C=CCCl → N=COC#CCCl: 45.9 ± 0.5
C#N.C=C(C)C=C=O → C=C(C)C#COC=N: 46.7 ± 0.6
C#N.C=C=O → C#COC=N: 47.5 ± 0.4
C#N.O=C=CC(F)(F)F → N=COC#CC(F)(F)F: 48.2 ± 0.7
C#N.COC(=O)C=C=O → COC(=O)C#COC=N: 49.9 ± 0.7